Loss of formaldehyde: 8 computed examples (gas phase, no zero-point energy; products apart, ions in contact; closed-shell steps only; ±2 kJ/mol)

barrier, reaction energy in kJ/mol
C=C=C(C#N)CO>>C=O.CC#CC#N  184  65
C=C=CC(CO)N=O>>C=C=C/C=[NH+]/[O-].C=O  198  52
C=NC(S)CO>>C/N=C/S.C=O  210  69
CC1(OCO)NO1>>C=O.CC1(O)NO1  229  69
COCO/C(C)=[NH+]\O>>C=O.CO/C(C)=[NH+]\O  272  16
O=C1OCOC1=C=S>>C=O.O=C=C([S-])C#[O+]  286  178
CNNC(=O)COC>>C=C(O)NNC.C=O  311  134
CN(C)C(=O)C(N)CO>>C=O.CN(C)C(=O)CN  369  98